Calculated reactions, lowest barriers found (gas phase, electronic energies; products apart; closed-shell steps only)

CC12CCC(=CS1)N2
- CC1=[NH+]/C(=C\[S-])CC1: energy change -116 ± 3 kJ/mol   Ea = 26 ± 2 kJ/mol

CN=C=NOC
- C=O.CNC#N: energy change -144 ± 2 kJ/mol   Ea = 132 ± 2 kJ/mol
- COC1=NN1C: energy change +13 ± 2 kJ/mol   Ea = 197 ± 9 kJ/mol
- CN=C=NCO: energy change -193 ± 2 kJ/mol   Ea = 291 ± 9 kJ/mol
- C=N/C=N/OC: energy change -32 ± 2 kJ/mol   Ea = 310 ± 2 kJ/mol

CC(CBr)NS
- CC(Br)CNS: energy change 0 ± 2 kJ/mol   Ea = 206 ± 2 kJ/mol
- Br.C=C(C)NS: energy change +77 ± 2 kJ/mol   Ea = 252 ± 2 kJ/mol
- C=CCBr.NS: energy change +95 ± 2 kJ/mol   Ea = 331 ± 2 kJ/mol
- C/C=N\S.CBr: energy change +77 ± 2 kJ/mol   Ea = 384 ± 2 kJ/mol

C[C@@]12CC[C@@H](CO1)O2
- CC1=CCC(CO)O1: energy change +33 ± 1 kJ/mol   Ea = 251 ± 1 kJ/mol
- C=C1CCC(CO)O1: energy change +39 ± 1 kJ/mol   Ea = 261 ± 1 kJ/mol
- CC1=CCC(O)CO1: energy change +22 ± 1 kJ/mol   Ea = 262 ± 1 kJ/mol
- C=C1CCC(O)CO1: energy change +49 ± 1 kJ/mol   Ea = 289 ± 1 kJ/mol
- CC(=O)CCCC=O: energy change -9 ± 1 kJ/mol   Ea = 305 ± 1 kJ/mol
- CC1(O)CC=CCO1: energy change +13 ± 1 kJ/mol   Ea = 330 ± 1 kJ/mol
- C=C1OCC(CC)O1: energy change +53 ± 1 kJ/mol   Ea = 402 ± 1 kJ/mol

C/C=C(\C(=N)CNC)C(N)=O
- C/C=C1/C(=O)NC1(N)CNC: energy change +50 ± 3 kJ/mol   Ea = 264 ± 3 kJ/mol
- C=NC.CCC(=C=N)C(N)=O: energy change +123 ± 3 kJ/mol   Ea = 271 ± 3 kJ/mol
- C=C/C(C(=N)CNC)=C(/N)O: energy change +90 ± 3 kJ/mol   Ea = 305 ± 3 kJ/mol
- C/C=C\C(=N)CNC.N=C=O: energy change +85 ± 3 kJ/mol   Ea = 339 ± 3 kJ/mol

CC(N)=C=C1CC1(C)CN
- C[C@@]12CN[C@](C)(N)C=C1C2: energy change -56 ± 3 kJ/mol   Ea = 231 ± 9 kJ/mol
- C=C(N)C#CCC(C)CN: energy change -67 ± 3 kJ/mol   Ea = 239 ± 3 kJ/mol
- C=C([NH3+])/[C-]=C1\CC1(C)CN: energy change +212 ± 3 kJ/mol   Ea = 323 ± 3 kJ/mol
- C=N.CC(N)=C=C1CC1C: energy change +105 ± 3 kJ/mol   Ea = 427 ± 3 kJ/mol
- C.CC1(CN)CC1=C=C=N: energy change +109 ± 3 kJ/mol   Ea = 480 ± 3 kJ/mol

C#CC(C)CNCO
- C#CC(C)CN.C=O: energy change +75 ± 2 kJ/mol   Ea = 180 ± 2 kJ/mol
- C=C=CC.C=NCO: energy change +94 ± 2 kJ/mol   Ea = 214 ± 2 kJ/mol
- C#CC(C)CN=C.O: energy change +51 ± 2 kJ/mol   Ea = 237 ± 2 kJ/mol

CO[C@@H](F)S[C@](C)([SiH3])S
- CC([SiH3])=S.COC(F)S: energy change +82 ± 3 kJ/mol   Ea = 198 ± 3 kJ/mol
- CO[C@@H](F)S[SiH2][C@@H](C)S: energy change -113 ± 3 kJ/mol   Ea = 208 ± 3 kJ/mol
- C.C[C@]1(S)[SiH2]O[C@@H](F)S1: energy change -170 ± 3 kJ/mol   Ea = 294 ± 3 kJ/mol
- CSC(C)([SiH3])S.O=CF: energy change -31 ± 3 kJ/mol   Ea = 321 ± 3 kJ/mol